Lowest calculated barriers found (gas phase, no zero-point energy; reactants and products apart; ±0.8 kcal/mol)

reaction, reaction energy, barrier (kcal/mol)
C=C(C)SO.CC(C)C(=O)S -> CC(C)=S=O.CC(C)C(O)=S | -5 | 7
C=C(C)SO.CC(C)C(=O)S -> C=C(CC(O)(S)C(C)C)SO | -4 | 36
C=C(C)SO.CC(C)C(=O)S -> CC(CSC(=O)C(C)C)SO | -24 | 45
C=C(C)SO.CC(C)C(=O)S -> CC(CC(C)(C)C(=O)S)SO | -19 | 76